Calculated reaction energies (electronic energies, gas phase; reactants and products apart; closed-shell steps only)

C/C(S)=N/C#N.FCNC[SiH3]

| product | reaction energy (kcal/mol) |
|---|---|
| CC(S)N=C=N[SiH2]CNCF | -36.7 ± 0.8 |
| CC(S)(N=C=N)[SiH2]CNCF | -12.3 ± 0.8 |

C=C[SiH](C)N(C)C(=S)CC

| product | reaction energy (kcal/mol) |
|---|---|
| C/C=C1\SCC[SiH](C)N1C | -5.1 ± 0.7 |
| C/C=C1/SCC[SiH](C)N1C | -1.7 ± 0.7 |
| CCC1SCC=[Si](C)N1C | 20.9 ± 0.7 |
| C=C[SiH](C)N=C.CCC=S | 38.9 ± 0.7 |
| C=C[SiH2]C.C=NC(=S)CC | 51.3 ± 0.7 |

CSC1=C(C)CN[SiH]1C

| product | reaction energy (kcal/mol) |
|---|---|
| C.C=C1CN[SiH](C)C1=S | 21.4 ± 0.6 |
| C/[SiH]=N\C/C(C)=C/SC | 46.7 ± 0.6 |
| C.CSc1[siH][nH]cc1C | 35.6 ± 0.6 |
| C.CSC1=C(C)CN=[SiH]1 | 52.5 ± 0.6 |

CC1=C2CC2=C=CCC1

| product | reaction energy (kcal/mol) |
|---|---|
| C=C1CCC=C=C2CC12 | -52.8 ± 0.4 |

N=NCC(=O)F.SC1=CSCN1

| product | reaction energy (kcal/mol) |
|---|---|
| N=NC[C@@](O)(F)[C@@H]1SCNC1=S | -29.9 ± 0.8 |
| N=N/C=C(\F)O[C@@H]1SCN[C@H]1S | 7.2 ± 0.9 |
| C=N/C(S)=C\S.N=NCC(=O)F | 11.3 ± 0.8 |
| N=NC[C@@H](F)O[C@H]1SCN=C1S | -5.5 ± 0.8 |

C[SiH2]C(=O)C=O

| product | reaction energy (kcal/mol) |
|---|---|
| C[SiH2]OC=C=O | -9.7 ± 0.4 |
| C[SiH2][C]O.[C-]#[O+] | 56.8 ± 0.4 |
| C[Si@@H]1O[C@H]1C=O | -10.7 ± 0.4 |
| C[Si@@H]1O[C@@H]1C=O | -10.6 ± 0.4 |
| C[SiH]1OCC1=O | -22.9 ± 0.4 |
| C/[SiH]=C(/O)C=O | 11.8 ± 0.4 |